Isomers, calculated energies in kJ/mol (gas phase, electronic energies; best shapes found; from a machine-learned potential, ±2 kJ/mol)

isomer,energy
CSC(C(C)=O)c1ccccc1,0
CS/C=C(\C)Oc1ccccc1,76
CSC1=C(C)OC2=CCC=CC21,135

isomer,energy
C[C@@H]1S[C@@H]1B(O)O,0
CC(=S)CB(O)O,4
C/C(S)=C\B(O)O,9
C[C@@H](S)[C@@H]1OB1O,160